Calculated reaction path (electronic energies, gas phase; ±0.7 kcal/mol)

CCC[C@@H]1SC[C@H]1F → CC/C=C/C(F)CS

19
reactant, positions in Å
C -0.823 -2.422 1.616
C -0.159 -1.679 0.467
C -0.522 -0.202 0.450
C 0.114 0.542 -0.697
S 1.954 0.715 -0.679
C 1.375 2.322 -1.357
C 0.014 2.061 -0.733
F -1.061 2.553 -1.450
H -0.527 -1.997 2.575
H -0.552 -3.477 1.619
H -1.909 -2.354 1.546
H 0.927 -1.779 0.540
H -0.448 -2.132 -0.485
H -1.608 -0.090 0.370
H -0.216 0.265 1.390
H -0.185 0.129 -1.661
H 1.332 2.288 -2.443
H 1.919 3.194 -1.012
H -0.045 2.466 0.277

19
transition state, 59.7 kcal/mol above the reactant
C -0.668 -2.448 1.509
C -0.454 -1.729 0.187
C -0.547 -0.218 0.334
C -0.372 0.529 -0.924
S 2.402 1.229 0.320
C 1.441 2.288 -0.737
C -0.077 1.961 -0.854
F -0.511 2.619 -2.003
H 0.073 -2.134 2.244
H -0.587 -3.527 1.392
H -1.655 -2.228 1.917
H 0.529 -1.977 -0.219
H -1.192 -2.064 -0.545
H -1.499 0.061 0.806
H 0.230 0.134 1.041
H -0.347 0.037 -1.887
H 1.823 2.105 -1.743
H 1.581 3.342 -0.497
H -0.594 2.422 -0.010

19
product, 4.2 kcal/mol relative to the reactant
C -0.495 -2.576 1.032
C -1.035 -1.829 -0.184
C -0.930 -0.346 -0.022
C -0.209 0.454 -0.806
S 1.913 1.895 1.318
C 1.332 2.380 -0.324
C -0.089 1.924 -0.601
F -0.493 2.570 -1.777
H 0.557 -2.343 1.195
H -0.589 -3.653 0.902
H -1.043 -2.297 1.933
H -0.498 -2.134 -1.083
H -2.084 -2.097 -0.330
H -1.469 0.092 0.813
H 1.757 0.576 1.147
H 0.341 0.047 -1.650
H 2.003 2.011 -1.097
H 1.362 3.468 -0.333
H -0.750 2.260 0.198

Changing bonds at start, saddle and product (Å; atoms numbered as listed): C3-H15 1.09, 1.11, 3.07; C4-S5 1.85, 3.12, 3.33; S5-H15 3.03, 2.54, 1.34


C/N=C(\C#CBr)C#CSC → C=NC(=C=CBr)C#CSC ([1,5] hydrogen shift)

16
reactant, positions in Å
C 1.313 -2.081 1.750
N 0.884 -1.251 0.645
C 0.078 -0.282 0.876
C -0.454 0.074 2.172
C -0.911 0.402 3.240
Br -1.574 0.882 4.829
C -0.361 0.551 -0.204
C -0.757 1.282 -1.087
S -1.312 2.303 -2.296
C -0.513 1.545 -3.732
H 0.901 -1.793 2.719
H 2.401 -2.047 1.796
H 1.033 -3.110 1.529
H 0.566 1.579 -3.621
H -0.854 0.522 -3.852
H -0.816 2.141 -4.590

16
transition state, 39.1 kcal/mol above the reactant
C 1.095 -1.614 1.983
N 0.711 -0.964 0.872
C -0.035 0.117 0.884
C -0.598 0.552 2.127
C -0.557 -0.193 3.178
Br -0.759 0.016 4.998
C -0.367 0.753 -0.343
C -0.657 1.334 -1.369
S -1.079 2.163 -2.760
C -0.367 1.064 -4.008
H -0.065 -1.316 2.865
H 1.787 -1.106 2.653
H 1.223 -2.685 1.885
H 0.706 0.988 -3.871
H -0.831 0.085 -3.951
H -0.587 1.522 -4.970

16
product, -3.0 kcal/mol relative to the reactant
C 1.940 -1.463 1.508
N 1.072 -1.317 0.591
C 0.001 -0.417 0.860
C -0.644 -0.425 2.014
C -1.281 -0.506 3.140
Br -0.798 0.554 4.646
C -0.361 0.448 -0.211
C -0.648 1.180 -1.135
S -1.069 2.212 -2.389
C -0.375 1.293 -3.783
H -2.123 -1.153 3.336
H 1.911 -0.906 2.446
H 2.743 -2.172 1.348
H 0.701 1.197 -3.671
H -0.841 0.316 -3.854
H -0.603 1.877 -4.671

Changing bonds at start, saddle and product (Å; atoms numbered as listed): C1-H11 1.09, 1.49, 4.47; C5-H11 2.89, 1.27, 1.08